Computed reactions, easiest found (electronic energies, gas phase; products apart, ions in contact)

Start: CC1=NC(=[SH+])C[BH-]1Br
- CC1N=C(S)CB1Br: activation energy 5 ± 1 kcal/mol, ΔE -19 ± 1 kcal/mol
- CC1=[NH+]C(=S)C[BH-]1Br: activation energy 22 ± 1 kcal/mol, ΔE -17 ± 1 kcal/mol
- CC1=NC(S)(Br)CB1: activation energy 26 ± 1 kcal/mol, ΔE 16 ± 1 kcal/mol
- Br.CC1=NC(=S)CB1: activation energy 27 ± 1 kcal/mol, ΔE 28 ± 1 kcal/mol
- Br.CC1=NC(S)=CB1: activation energy 34 ± 1 kcal/mol, ΔE 34 ± 1 kcal/mol
- C=C1BCC(S)=[NH+]1.[Br-]: activation energy 35 ± 1 kcal/mol, ΔE 7 ± 1 kcal/mol

Start: CNCN(Br)[C@H](C)[C@@H](N)O
- CNCN(Br)C(C)C=O.N: activation energy 47 ± 1 kcal/mol, ΔE 13 ± 1 kcal/mol
- CN/C=[NH+]\[C@H](C)[C@@H](N)O.[Br-]: activation energy 56 ± 2 kcal/mol, ΔE -36 ± 1 kcal/mol
- CNCN(Br)C(C)C=N.O: activation energy 60 ± 1 kcal/mol, ΔE 17 ± 1 kcal/mol
- CNCN(Br)/C(C)=C/N.O: activation energy 64 ± 1 kcal/mol, ΔE 14 ± 1 kcal/mol